Loss of ketene, calculated barrier and reaction energy (electronic energies, gas phase; products apart; closed-shell steps only; from a machine-learned potential, ±2 kJ/mol)

(barrier, reaction energy; kJ/mol)
CP(C)CC(=O)O>>C=C=O.CP(C)O  299  122
CC(=O)N=C=C(C)CF>>C=C=O.CC(C#N)CF  203  18
BN(C)S/C(=N\CC)OC=C>>BN(C)S[C]NCC.C=C=O  301  129
O=C(O)CB(O)O>>C=C=O.OB(O)O  165  97
CC(=O)C1N=CSC1=S>>C=C=O.Sc1cncs1  168  80
C=C(N)OC(=O)F>>C=C=O.NC(=O)F  164  18
CC(=O)N/C=C/CO>>C=C=O.N=CCCO  351  151
COC(N)C=C=O>>C=C=O.COC=N  250  38
CC(=O)C1N=CSC1=S>>C=C=O.S=C1C=NCS1  225  105